Easiest reactions found, calculated (gas phase, no zero-point energy; products apart; ±0.6 kcal/mol)

Reactions of CCC1=C(S)C(SC)O1

| product | barrier (kcal/mol) | reaction energy (kcal/mol) | kind |
|---|---|---|---|
| CCC(=O)/C(S)=C/SC | 16 | -27 | ring opening |
| C=S.CCC1OC=C1S | 52 | 36 |  |
| CCC#CS.CSC=O | 67 | 14 | retro-[2+2] cycloaddition |